Computed reactant, transition state and product (gas phase, electronic energies; machine-learned potential, ±0.02 eV)

O=CNC(=O)NF → O=C/N=C(/O)NF ([1,3] hydrogen shift)

Reactant (Å):
N 0.435 0.079 0.850
C -0.911 0.166 0.438
O -1.809 0.119 1.230
N -1.033 0.419 -0.916
C 1.542 -0.169 0.084
O 1.546 -0.279 -1.121
F -2.314 0.155 -1.354
H 0.536 0.068 1.852
H -0.358 -0.042 -1.520
H 2.450 -0.261 0.688

Transition state (Å), 1.95 eV above it:
N 0.537 0.101 0.851
C -0.719 0.174 0.359
O -1.510 0.152 1.347
N -1.020 0.329 -0.933
C 1.636 -0.134 0.080
O 1.612 -0.191 -1.140
F -2.330 0.070 -1.251
H -0.319 0.061 1.877
H -0.358 -0.038 -1.612
H 2.557 -0.270 0.653

Product (Å), at 0.64 eV:
N 0.704 0.068 0.845
C -0.528 0.148 0.433
O -1.515 0.180 1.309
N -0.917 0.291 -0.851
C 1.697 -0.103 -0.090
O 1.571 -0.145 -1.306
F -2.238 -0.014 -1.097
H -1.091 0.123 2.175
H -0.281 -0.077 -1.557
H 2.682 -0.218 0.368

Bond lengths, start to saddle to product (Å; atoms in order): N1–H8 1.01, 1.34, 2.23; O3–H8 2.43, 1.31, 0.97


CS(=O)CC(F)(F)F → C[S+](O)[CH-]C(F)(F)F ([1,3] hydrogen shift)

Reactant (Å):
C 0.360 0.154 -0.475
S -0.411 -0.682 0.949
C -1.775 0.484 1.055
O -0.974 -1.951 0.451
C 1.758 -0.342 -0.738
F 2.564 -0.095 0.301
F 1.798 -1.649 -0.979
F 2.277 0.283 -1.802
H 0.414 1.223 -0.277
H -0.268 -0.048 -1.342
H -1.396 1.468 1.326
H -2.431 0.111 1.836
H -2.302 0.507 0.104

Transition state (Å), 1.95 eV above it:
C 0.322 0.094 -0.589
S -0.407 -0.740 0.778
C -1.621 0.479 1.262
O -1.175 -1.687 -0.213
C 1.777 -0.176 -0.760
F 2.564 0.464 0.133
F 2.065 -1.480 -0.638
F 2.182 0.221 -1.970
H 0.114 1.159 -0.623
H -0.646 -0.981 -1.046
H -1.124 1.241 1.860
H -2.374 -0.033 1.853
H -2.063 0.902 0.363

Product (Å), at 0.96 eV:
C 0.595 0.467 -0.139
S -0.390 -0.698 0.408
C -1.676 0.231 1.218
O -1.540 -1.291 -0.716
C 1.958 0.107 -0.576
F 2.854 1.026 -0.182
F 2.362 -1.078 -0.093
F 2.088 0.032 -1.919
H 0.212 1.421 -0.469
H -1.091 -1.975 -1.225
H -1.241 0.691 2.099
H -2.473 -0.455 1.481
H -2.042 0.983 0.524

Bond lengths, start to saddle to product (Å; atoms in order): C1–H10 1.09, 1.52, 3.16; O4–H10 2.71, 1.21, 0.96


C=C(ON)C1=C(C)CP1 → C=C(C)C(=P)C(=C)ON (ring opening)

Reactant (Å):
C -1.674 -1.117 1.541
C -1.041 -0.322 0.672
O -1.615 0.695 -0.052
N -3.016 0.836 0.231
C 0.373 -0.462 0.369
C 1.235 0.182 -0.453
C 1.092 1.343 -1.375
C 2.523 -0.569 -0.214
P 1.635 -1.549 1.127
H -1.098 -1.876 2.046
H -2.722 -1.011 1.759
H -3.122 1.842 0.293
H -3.462 0.559 -0.638
H 1.327 1.037 -2.397
H 0.091 1.759 -1.349
H 1.810 2.121 -1.104
H 2.856 -1.169 -1.060
H 3.353 0.038 0.149
H 1.393 -2.738 0.393

Transition state (Å), 1.17 eV above it:
C -1.706 -1.047 1.431
C -0.972 -0.511 0.446
O -1.470 0.124 -0.668
N -2.899 0.238 -0.639
C 0.480 -0.556 0.386
C 1.341 0.326 -0.265
C 1.092 1.774 -0.563
C 2.587 -0.299 -0.494
P 1.561 -1.614 1.267
H -1.190 -1.467 2.279
H -2.781 -1.044 1.402
H -3.052 1.238 -0.707
H -3.173 -0.150 -1.536
H 0.671 1.891 -1.562
H 0.399 2.217 0.148
H 2.032 2.325 -0.536
H 2.620 -1.253 -0.997
H 3.506 0.279 -0.531
H 0.892 -2.873 1.079

Product (Å), at 0.32 eV:
C -1.815 -0.846 1.157
C -0.862 -0.646 0.240
O -1.076 -0.287 -1.071
N -2.464 -0.068 -1.359
C 0.588 -0.737 0.485
C 1.429 0.361 -0.041
C 0.948 1.762 0.209
C 2.577 0.105 -0.680
P 1.339 -1.968 1.364
H -1.518 -1.090 2.163
H -2.857 -0.743 0.911
H -2.470 0.873 -1.741
H -2.632 -0.688 -2.144
H -0.039 1.916 -0.227
H 0.862 1.953 1.279
H 1.636 2.486 -0.221
H 2.892 -0.909 -0.880
H 3.207 0.911 -1.028
H 0.192 -2.786 1.520

Changing bonds at start, saddle and product (Å; atoms numbered as listed): C8–P9 1.88, 2.43, 3.16